[1,5] shift of a group, calculated (electronic energies, gas phase; closed-shell steps only; ±0.6 kcal/mol)

barrier in kcal/mol
CC(C)c1cc(=O)c2ccccc2o1 | CC(C)C(=O)/C=C1\OC2=CC=CC=C21 | 132.9
C#C/C=C\C(Cl)Cl | ClC=C=C/C=C\Cl | 53.5
NC1=C(Cl)C(=S)CC1 | C=C(N)/C(Cl)=C1\CS1 | 61.9
FC1=CCC2(Cl)CC2=C1 | C=C1C=C(F)[C@H]2C[C@@]12Cl | 21.6
C#C/C=C\C(Cl)Cl | ClC=C=C/C=C/Cl | 44.3
C=CC=C=C(O)OC[SiH3] | OC#C/C=C\COC[SiH3] | 67.6
CCO/N=C(/CBr)C(N)=O | CCO/C(N)=C(/CBr)N=O | 69.7
C=C(C)/C(C)=N\C(F)=S | C/C(CF)=C(\C)N=C=S | 41.4
CC(=O)N(C)C#CC#N | CN=C=C=C=NC(C)=O | 71.7
Cc1cncp1Cl | CC1=PC(Cl)N=C1 | 30.3